Calculated reactions, lowest barriers found (gas phase, electronic energies; reactants and products apart; closed-shell steps only; from a machine-learned potential)

From CC(N)=C=O.CCSCCCl
- C[C@@H](SCCCl)[C@](C)(N)C=O: ΔE = -126 ± 3 kJ/mol; Ea = 158 ± 9 kJ/mol

From CCC(O)(O)F
- CCC(=O)O.F: ΔE = -5 ± 2 kJ/mol; Ea = 130 ± 2 kJ/mol
- CCC(=O)F.O: ΔE = 18 ± 2 kJ/mol; Ea = 186 ± 2 kJ/mol
- C/C=C(/O)F.O: ΔE = 122 ± 2 kJ/mol; Ea = 331 ± 2 kJ/mol
- CC.O=C(O)F: ΔE = 21 ± 2 kJ/mol; Ea = 356 ± 2 kJ/mol

From C=C1CC(=N)S1
- C=C(S)CC#N: ΔE = -34 ± 2 kJ/mol; Ea = 215 ± 2 kJ/mol
- C=C(S)C=C=N: ΔE = 58 ± 2 kJ/mol; Ea = 267 ± 2 kJ/mol
- C=C=C.N=C=S: ΔE = 103 ± 2 kJ/mol; Ea = 288 ± 2 kJ/mol
- C=C1C=C(N)S1: ΔE = 35 ± 2 kJ/mol; Ea = 342 ± 2 kJ/mol
- CC(=S)C=C=N: ΔE = 25 ± 2 kJ/mol; Ea = 355 ± 2 kJ/mol
- C=C(C)SC#N: ΔE = -22 ± 2 kJ/mol; Ea = 382 ± 2 kJ/mol

From CN1CC(F)C(C)(C)C1=O
- CN1C=CC(C)(C)C1=O.F: ΔE = 52 ± 3 kJ/mol; Ea = 266 ± 3 kJ/mol
- C.C=C1C(=O)N(C)CC1F: ΔE = 100 ± 3 kJ/mol; Ea = 372 ± 9 kJ/mol
- C=NCC(F)C(C)(C)C=O: ΔE = 154 ± 3 kJ/mol; Ea = 397 ± 3 kJ/mol
- C/N=C/C(F)C(C)(C)C=O: ΔE = 145 ± 3 kJ/mol; Ea = 398 ± 3 kJ/mol

From C=N[C@@](F)(Cl)[C@H]1CSS1
- C=N[C@]1(F)SSC[C@@H]1Cl: ΔE = -47 ± 3 kJ/mol; Ea = 176 ± 3 kJ/mol
- F/C(=N\CCl)C1CSS1: ΔE = -16 ± 3 kJ/mol; Ea = 200 ± 3 kJ/mol
- C/N=C(\F)Cl.C1=CSS1: ΔE = 77 ± 3 kJ/mol; Ea = 232 ± 3 kJ/mol
- C=N/C(Cl)=C1/CSS1.F: ΔE = 63 ± 3 kJ/mol; Ea = 237 ± 3 kJ/mol

From C[Si@]1(F)[C@H](N)C=C[C@@H]1O
- C[Si@]1(F)[C@H](N)C[C@@H]2O[C@@H]21: ΔE = 25 ± 3 kJ/mol; Ea = 298 ± 3 kJ/mol
- C[Si@]1(F)[C@@H]2N[C@@H]2C[C@@H]1O: ΔE = 17 ± 3 kJ/mol; Ea = 320 ± 3 kJ/mol

From CCNC=C=C=O
- CC/N=C/C=C=O: ΔE = -28 ± 2 kJ/mol; Ea = 180 ± 2 kJ/mol
- C=C.N=CC=C=O: ΔE = 69 ± 2 kJ/mol; Ea = 234 ± 2 kJ/mol
- C/C=[NH+]/C=C=C[O-]: ΔE = 195 ± 2 kJ/mol; Ea = 249 ± 2 kJ/mol

From CS[SiH3].N/C(F)=C/N=O
- CS[SiH2]O/N=C/C(N)F: ΔE = -251 ± 3 kJ/mol; Ea = 84 ± 3 kJ/mol
- CS[SiH2]ON/C=C(/N)F: ΔE = -209 ± 3 kJ/mol; Ea = 129 ± 3 kJ/mol
- CS[SiH2][C@@H](N=O)[C@@H](N)F: ΔE = -117 ± 3 kJ/mol; Ea = 178 ± 3 kJ/mol
- CS[SiH2]N/C(F)=C/N=O.[H][H]: ΔE = -43 ± 3 kJ/mol; Ea = 202 ± 3 kJ/mol